Computed reactions and their energies (electronic energies, gas phase; reactants and products apart; closed-shell steps only; ±0.6 kcal/mol)

CNC1CO1.N#C[C@@H]1O[C@@H]1F

| product | reaction energy (kcal/mol) | kind |
|---|---|---|
| CN[C@@H]1OC[C@@H](C#N)[C@@H](F)O1 | -66.9 |  |

---

C=NC(CCC)NC

| product | reaction energy (kcal/mol) | kind |
|---|---|---|
| C=N.CCC/C=N/C | +16.6 |  |
| CCCC1NCCN1 | -12.6 |  |
| [CH]NC(CCC)NC | +35.3 | [1,2] hydrogen shift |
| C=N/C=N/C.CCC | +16.0 |  |